Computed barriers for different R in [R]C=CCCl with dimethylborane (addition) (gas phase, no zero-point energy; relative to separate molecules; lowest routes found; from a machine-learned potential, ±2 kJ/mol)

R = methoxymethyl: CBC.COC/C=C/CCl → COCCC(CCl)B(C)C

R,barrier / kJ/mol,reaction energy / kJ/mol
H,10,-145
methoxymethyl,15,-136
difluoromethyl,22,-151
mercapto,22,-136
hydroxy,18,-122
cyano,35,-146
methyl,5,-130